Easiest reactions found, calculated (gas phase, electronic energies; products apart; closed-shell steps only; from a machine-learned potential)

{
  "reactant": "N#CCC#CCC1CC1",
  "reactions_ev": [
    {
      "product": "N=C1CC1=C=CC1CC1",
      "barrier": 3.07,
      "reaction_energy": 1.85,
      "error": 0.03
    },
    {
      "product": "C=C(C)CC#CCC#N",
      "barrier": 3.08,
      "reaction_energy": -0.37,
      "error": 0.09
    },
    {
      "product": "C/C=C/CC#CCC#N",
      "barrier": 3.14,
      "reaction_energy": -0.31,
      "error": 0.09
    },
    {
      "product": "N#CC1C=C1CC1CC1",
      "barrier": 3.15,
      "reaction_energy": 0.6,
      "error": 0.03
    },
    {
      "product": "C#N.C=C=C=CC1CC1",
      "barrier": 3.32,
      "reaction_energy": 1.47,
      "error": 0.03,
      "type": "loss of hydrogen cyanide"
    }
  ]
}